Computed reactions and their energies (gas phase, electronic energies; relative to separate molecules; products apart, ions in contact)

CC/[C:4](=C/[O:3][NH:2][CH2:1]C)CN → CC[CH:4](C=[O:3])CN.C[CH:1]=[NH:2] (fragmentation): broken C1–H5, N2–O3; formed C4–H5; reaction energy -30 ± 1 kcal/mol

CC/C(=C/[O:2][NH:1]CC)[CH2:3]N → CC/C(C=[O:2])=[CH:3]\N.CC[NH2:1] (fragmentation): broken N1–O2, C3–H4; formed N1–H4; reaction energy -39 ± 1 kcal/mol

NC(F)C1CC1.O=C[NH:2]C#[N:1] → NC(F)C1CC1.O=C[N:2]=C=[NH:1] (hydrogen shift, carried by another molecule): broken N2–H3; formed N1–H3; reaction energy 8 ± 1 kcal/mol

FC(C1CC1)[NH2:1].N#[C:2][NH:3]C=[O:4] → C(=[NH:3])[OH:4].N#[C:2][NH:1]C(F)C1CC1 (exchange): broken N1–H5, C2–N3; formed N1–C2, H5–O4; reaction energy 7 ± 1 kcal/mol

C[C@H]1C[C@@H]1/[C:1](O)=C\[O:2][CH:3]=[NH:4] → C[C@H]1C[C@@H]1[C@H:1](O)C=[O:2].[CH:3]#[N:4] (loss of hydrogen cyanide): broken O2–C3, N4–H5; formed C1–H5; reaction energy 1 ± 1 kcal/mol

C[Si](O)(CO)[OH:1].O/[CH:2]=[C:3]1\CO1 → C[Si@@](O)(CO)[O:1][C@@:3]1([CH2:2]O)CO1 (addition): broken O1–H4; formed O1–C3, H4–C2; reaction energy -34 ± 1 kcal/mol

C[Si:1](O)(CO)[OH:2].O/C=[C:3]1\C[O:4]1 → C[Si:1](O)(CO)[O:4]C/[C:3](=C\O)[OH:2] (two become one): broken Si1–O2, C3–O4; formed Si1–O4, O2–C3; reaction energy -38 ± 1 kcal/mol

C/N=[C:3](\C(Cl)=[CH2:4])[CH2:2]N=[CH2:1] → CN=[C:3]=C(Cl)[CH2:4][CH2:1]N=[CH2:2] ([3,3] sigmatropic shift): broken C2–C3; formed C1–C4; reaction energy 7 ± 1 kcal/mol

C=NC/C(=N/[CH3:1])C(Cl)=[CH2:2] → C=NC/C(N=[CH2:1])=C(\Cl)[CH3:2] ([1,5] hydrogen shift): broken C1–H3; formed C2–H3; reaction energy -4 ± 1 kcal/mol

C=C(Cl)/[C:3]([CH2:2]N=[CH2:1])=[N:4]\C → C=C(Cl)[CH:3]1[CH:2]=N[CH2:1][N:4]1C (rearrangement): broken C2–H5; formed C1–N4, C3–H5; reaction energy -15 ± 1 kcal/mol

C=C(Cl)/C([CH2:3][N:2]=[CH2:1])=[N:4]\C → C=C(Cl)C(=[CH2:3])[NH:4]C.[CH:1]#[N:2] (loss of hydrogen cyanide): broken C1–H5, N2–C3; formed N4–H5; reaction energy -1 ± 1 kcal/mol

C=NC/C(=N/[CH3:1])[C:2](=C)[Cl:3] → C=NCC(N=[CH2:1])=[C:2]=C.[ClH:3] (loss of hydrogen chloride): broken C1–H4, C2–Cl3; formed Cl3–H4; reaction energy 30 ± 1 kcal/mol

O=C1CC=C1[CH:1]1N=C=C[O:2]1 → O=C1CC=C1[CH:1]=[N+]=C=C[O-:2] (ring opening): broken C1–O2; reaction energy -36 ± 2 kcal/mol

O=C1CC=C1[CH:1]1OC=C=[N:2]1 → O=C1CC=C1/[CH:1]=[O+]\[CH-]C#[N:2] (ring opening): broken C1–N2; reaction energy -27 ± 2 kcal/mol

O=[C:1]1C([CH:3]2N=C=C[O:4]2)=C[CH2:2]1 → O=[C:1]=C(C=[CH2:2])[CH:3]=[N+]=C=C[O-:4] (rearrangement): broken C1–C2, C3–O4; reaction energy -33 ± 2 kcal/mol

C(#[N:1])[O:2][CH:3]1CCC[CH2:4]1 → C(=[NH:1])=[O:2].C1C[CH:3]=[CH:4]C1 (loss of isocyanic acid): broken O2–C3, C4–H5; formed N1–H5; reaction energy -6 ± 1 kcal/mol

C1C[CH2:3]CC1O[C:2]#[N:1] → C1C[C@@H:3]2C[C@H]1O[C:2]2=[NH:1] (rearrangement): broken C3–H4; formed N1–H4, C2–C3; reaction energy -15 ± 1 kcal/mol

C(#[N:1])[O:2][CH:3]1CC[CH2:5][CH2:4]1 → C(=[N:1][CH2:5]CC[CH:3]=[CH2:4])=[O:2] (rearrangement): broken O2–C3, C4–C5; formed N1–C5; reaction energy -7 ± 1 kcal/mol

N#[C:1][O:2][CH:3]1CC[CH2:5][CH2:4]1 → C(C[CH:5]=[CH2:4])[CH:3]=[O:2].N#[CH:1] (loss of hydrogen cyanide): broken C1–O2, C3–C4, C5–H6; formed C1–H6; reaction energy 22 ± 1 kcal/mol

OCOC1=[CH:4]CC(O)[N:3]1[O:2][CH3:1] → OCOC1=[N:3]C(O)C[CH2:4]1.[CH2:1]=[O:2] (loss of formaldehyde): broken C1–H5, O2–N3; formed C4–H5; reaction energy -39 ± 1 kcal/mol

CON1C([O:1][CH2:2][OH:3])=[CH:4]CC1O → CON1C(=[O:1])[CH2:4]CC1O.[CH2:2]=[O:3] (loss of formaldehyde): broken O1–C2, O3–H5; formed C4–H5; reaction energy -9 ± 1 kcal/mol

CO[N:1]1C(OCO)=[CH:2]C[CH:3]1[OH:4] → CO/[N:1]=C(\OCO)[CH2:2]C[CH:3]=[O:4] (rearrangement): broken N1–C3, O4–H5; formed C2–H5; reaction energy -8 ± 1 kcal/mol

CC(C)[C:1]1=[N:2][C:3]1=O → CC(C)[C:1]#[N:2].[O+]#[C-:3] (retro-[2+1] cycloaddition): broken C1–C3, N2–C3; reaction energy -33 ± 1 kcal/mol

C[CH:1](C)[C:2]1=[N:3][C:4]1=O → C[C:1](C)=[C:2]=[NH:3].[O+]#[C-:4] (loss of carbon monoxide): broken C1–H5, C2–C4, N3–C4; formed N3–H5; reaction energy -6 ± 1 kcal/mol

C[O:3][O:2][CH2:1][CH:4]([O-])CC#N → C[O:3][CH2:1][O:2][CH:4]([O-])CC#N (rearrangement): broken C1–C4, O2–O3; formed C1–O3, O2–C4; reaction energy -63 ± 1 kcal/mol

C[O:3][O:2][CH2:1][CH:4]([O-])CC#N → C[O:3][CH2:1][O-:2].N#CC[CH:4]=O (fragmentation): broken C1–C4, O2–O3; formed C1–O3; reaction energy -45 ± 1 kcal/mol

CO[O:2][CH2:1][CH:3]([O-])[CH2:4]C#N → CO[O:2][CH:3]([O-])[CH2:1][CH2:4]C#N (rearrangement): broken C1–O2, C3–C4; formed C1–C4, O2–C3; reaction energy -11 ± 1 kcal/mol

C=C1CO[NH:1][C:2](C)([F:3])C1 → C=C1CO[N:1]=[C:2](C)C1.[FH:3] (loss of hydrogen fluoride): broken N1–H4, C2–F3; formed F3–H4; reaction energy 6 ± 1 kcal/mol

CC1(F)CC(=[CH2:1])[CH2:2][O:3][NH:4]1 → CC(F)(CC([CH3:1])=[CH2:2])[N:4]=[O:3] (rearrangement): broken C2–O3, N4–H5; formed C1–H5; reaction energy 13 ± 1 kcal/mol

F[C:2]1([CH3:3])NOCC(=[CH2:1])[CH2:4]1 → F[C:2](NOCC([CH3:1])=[CH2:4])=[CH2:3] (rearrangement): broken C2–C4, C3–H5; formed C1–H5; reaction energy 22 ± 1 kcal/mol

C=C1CO[NH:1][C:2](C)([F:3])[CH2:4]1 → C=C1CO[NH:1][C:2](C)=[CH:4]1.[FH:3] (loss of hydrogen fluoride): broken N1–H5, C2–F3, C4–H6; formed N1–H6, F3–H5; reaction energy 9 ± 1 kcal/mol

C=C1CC(C)(F)[NH:3][O:2][CH2:1]1 → C=C1C[C@](C)(F)[NH:3][C@H:1]1[OH:2] (rearrangement): broken C1–H4, O2–N3; formed C1–N3, O2–H4; reaction energy -45 ± 1 kcal/mol

CC1(F)C[C:2](=[CH2:1])CO[NH:3]1 → C[C@]1(F)C[C@:2]2([CH3:1])CO[N:3]12 (rearrangement): broken N3–H4; formed C1–H4, C2–N3; reaction energy 20 ± 1 kcal/mol

C[C@:1]1(CO)[CH2:2][C@@H:3]1[BH:4]OC#N → C/[C:1](CO)=[CH:3]\[CH2:2][BH:4]OC#N (rearrangement): broken C1–C2, C3–B4; formed C2–B4; reaction energy -2 ± 1 kcal/mol

C[C@:1]1([CH2:2]O)C[C@@H:3]1BOC#N → C/[C:1](C[CH2:3]BOC#N)=[CH:2]\O (rearrangement): broken C1–C3, C2–H4; formed C3–H4; reaction energy -4 ± 1 kcal/mol

C[C@:1]1([CH2:2][OH:3])C[C@@H]1BOC#N → C[C@@H:1]1C[C@@H]1BOC#N.[CH2:2]=[O:3] (loss of formaldehyde): broken C1–C2, O3–H4; formed C1–H4; reaction energy 21 ± 1 kcal/mol